Calculated reactions, lowest barriers found (gas phase, electronic energies; relative to separate molecules; products apart, ions in contact; closed-shell steps only)

Reactant: N#CC(F)C(Cl)Cl
Product: Cl.N#C/C(F)=C/Cl
Barrier: 67.1 ± 0.5 kcal/mol
Reaction energy: 13.6 ± 0.5 kcal/mol

Reactant: N#CC(F)C(Cl)Cl
Product: Cl.N#C/C(F)=C\Cl
Barrier: 67.8 ± 0.5 kcal/mol
Reaction energy: 14.7 ± 0.5 kcal/mol

Reactant: N#CC(F)C(Cl)Cl
Product: F.N#CC=C(Cl)Cl
Barrier: 70.7 ± 0.5 kcal/mol
Reaction energy: 5.3 ± 0.5 kcal/mol

Reactant: N#CC(F)C(Cl)Cl
Product: F/C=C\Cl.N#CCl
Barrier: 78.9 ± 2.1 kcal/mol
Reaction energy: 28.5 ± 0.5 kcal/mol

Reactant: N#CC(F)C(Cl)Cl
Product: N#C[C@@H](Cl)[C@H](F)Cl
Barrier: 87.2 ± 0.5 kcal/mol
Reaction energy: -3.3 ± 0.5 kcal/mol

Reactant: N#CC(F)C(Cl)Cl
Product: FC1=NC1C(Cl)Cl
Barrier: 88.7 ± 2.1 kcal/mol
Reaction energy: 35.2 ± 0.5 kcal/mol

Reactant: N#CC(F)C(Cl)Cl
Product: N#CC(F)(Cl)CCl
Barrier: 92.1 ± 0.5 kcal/mol
Reaction energy: -1.1 ± 0.5 kcal/mol

Reactant: N#CC(F)C(Cl)Cl
Product: FC=C(Cl)Cl.[C-]#[NH+]
Barrier: 105.4 ± 0.5 kcal/mol
Reaction energy: 41.0 ± 0.5 kcal/mol


Reactant: C=C(C)N1CN(N)C=N1
Product: C=C(C)N1C=[N+](N)C[N-]1
Barrier: 65.2 ± 0.7 kcal/mol
Reaction energy: 29.3 ± 0.6 kcal/mol


Reactant: C#CC(=C=C=C)CC(C)C=O
Product: C=C(C)C=O.C=C=C=C=C=C
Barrier: 54.4 ± 0.5 kcal/mol
Reaction energy: 24.1 ± 0.5 kcal/mol

Reactant: C#CC(=C=C=C)CC(C)C=O
Product: C=C=C1O[C@@H]2C=C=C1C[C@H]2C
Barrier: 55.0 ± 0.4 kcal/mol
Reaction energy: 23.6 ± 0.5 kcal/mol

Reactant: C#CC(=C=C=C)CC(C)C=O
Product: C=C=C1O[C@@H]2C=C=C1C[C@@H]2C
Barrier: 55.8 ± 0.4 kcal/mol
Reaction energy: 24.3 ± 0.5 kcal/mol


Reactant: C=C(F)C(=C)Br.CNC1=CCC1
Product: CN[C@@]12CC[C@@H]1CC(Br)=C(F)C2
Barrier: 23.3 ± 0.8 kcal/mol
Reaction energy: -42.2 ± 0.8 kcal/mol

Reactant: C=C(F)C(=C)Br.CNC1=CCC1
Product: C=C(F)[C@@H](Br)C[C@H]1CC=C1NC
Barrier: 24.8 ± 0.8 kcal/mol
Reaction energy: -26.6 ± 0.8 kcal/mol

Reactant: C=C(F)C(=C)Br.CNC1=CCC1
Product: C=C(F)C(=C)C1CC/C1=[NH+]\C.[Br-]
Barrier: 32.1 ± 0.8 kcal/mol
Reaction energy: -24.9 ± 0.9 kcal/mol

Reactant: C=C(F)C(=C)Br.CNC1=CCC1
Product: C=C(Br)[C@@](C)(F)[C@]1(NC)C=CC1
Barrier: 42.7 ± 0.9 kcal/mol
Reaction energy: -17.8 ± 0.8 kcal/mol


Reactant: C[C@]1(O)C[C@H](O)C1
Product: CC(=O)CC(C)O
Barrier: 74.1 ± 0.3 kcal/mol
Reaction energy: -20.5 ± 0.3 kcal/mol

Reactant: C[C@]1(O)C[C@H](O)C1
Product: CC(C)(O)CC=O
Barrier: 76.6 ± 0.3 kcal/mol
Reaction energy: -15.8 ± 0.3 kcal/mol

Reactant: C[C@]1(O)C[C@H](O)C1
Product: C.O=C1CC(O)C1
Barrier: 88.4 ± 0.4 kcal/mol
Reaction energy: 8.9 ± 0.3 kcal/mol


Reactant: C=COC(=O)CCC#N
Product: N#CCCC(=O)CC=O
Barrier: 59.5 ± 0.7 kcal/mol
Reaction energy: 0.9 ± 0.6 kcal/mol

Reactant: C=COC(=O)CCC#N
Product: C#C.N#CCCC(=O)O
Barrier: 61.4 ± 0.6 kcal/mol
Reaction energy: 29.2 ± 0.6 kcal/mol

Reactant: C=COC(=O)CCC#N
Product: CC=O.N#CCC=C=O
Barrier: 66.4 ± 0.7 kcal/mol
Reaction energy: 30.3 ± 0.6 kcal/mol

Reactant: C=COC(=O)CCC#N
Product: C=CO/C(O)=C\CC#N
Barrier: 76.4 ± 0.6 kcal/mol
Reaction energy: 27.3 ± 0.6 kcal/mol

Reactant: C=COC(=O)CCC#N
Product: C=CO.N#CCC=C=O
Barrier: 77.1 ± 0.6 kcal/mol
Reaction energy: 39.6 ± 0.6 kcal/mol

Reactant: C=COC(=O)CCC#N
Product: O=CCC1=NC(=O)CC1
Barrier: 92.6 ± 0.6 kcal/mol
Reaction energy: -5.3 ± 0.6 kcal/mol

Reactant: C=COC(=O)CCC#N
Product: C=COC(=O)CC=C=N
Barrier: 97.9 ± 0.6 kcal/mol
Reaction energy: 27.4 ± 0.6 kcal/mol


Reactant: CC#C/C(=C/SC)CO
Product: C.CC#C/C(C=S)=C/O
Barrier: 66.3 ± 0.6 kcal/mol
Reaction energy: 11.8 ± 0.6 kcal/mol

Reactant: CC#C/C(=C/SC)CO
Product: C.CC#C/C(C=S)=C\O
Barrier: 67.5 ± 0.6 kcal/mol
Reaction energy: 5.5 ± 0.6 kcal/mol

Reactant: CC#C/C(=C/SC)CO
Product: CC#CC1(CSC)CO1
Barrier: 72.5 ± 0.6 kcal/mol
Reaction energy: 14.8 ± 0.6 kcal/mol

Reactant: CC#C/C(=C/SC)CO
Product: C=O.CC#C/C=C/SC
Barrier: 77.7 ± 0.6 kcal/mol
Reaction energy: 20.5 ± 0.6 kcal/mol

Reactant: CC#C/C(=C/SC)CO
Product: C/C=C1/OC/C1=C\SC
Barrier: 82.0 ± 0.8 kcal/mol
Reaction energy: -2.0 ± 0.6 kcal/mol

Reactant: CC#C/C(=C/SC)CO
Product: CSCC1=C=C(C)OC1
Barrier: 101.5 ± 0.6 kcal/mol
Reaction energy: 20.9 ± 0.7 kcal/mol


Reactant: C/C=C(/C)CP(O)F
Product: C=C(C)CC.O=PF
Barrier: 21.9 ± 0.6 kcal/mol
Reaction energy: 10.2 ± 0.6 kcal/mol

Reactant: C/C=C(/C)CP(O)F
Product: C=C(C)C(C)P(O)F
Barrier: 43.8 ± 0.6 kcal/mol
Reaction energy: -0.5 ± 0.6 kcal/mol

Reactant: C/C=C(/C)CP(O)F
Product: C/C=C(/C)CP=O.F
Barrier: 50.2 ± 0.6 kcal/mol
Reaction energy: 40.2 ± 0.6 kcal/mol

Reactant: C/C=C(/C)CP(O)F
Product: C[C@@H]1CP(F)O[C@@H]1C
Barrier: 61.9 ± 0.6 kcal/mol
Reaction energy: -9.7 ± 0.6 kcal/mol

Reactant: C/C=C(/C)CP(O)F
Product: C=CC(=C)C.OPF
Barrier: 65.7 ± 2.1 kcal/mol
Reaction energy: 32.0 ± 0.6 kcal/mol